Lowest calculated barriers found (electronic energies, gas phase; products apart; ±0.3 kcal/mol)

C=CC=C=COC
→ CO/C=C1/C=CC1: activation energy 38.7 kcal/mol   ΔE = -2.1 kcal/mol
→ C/C=C\C#COC: activation energy 49.1 kcal/mol   ΔE = 6.6 kcal/mol
→ C#CCC=C.C=O: activation energy 57.0 kcal/mol   ΔE = 15.4 kcal/mol
→ C=C/C=C\[C]OC: activation energy 61.3 kcal/mol   ΔE = 23.9 kcal/mol
→ C=C/C=C(/C)C=O: activation energy 68.7 kcal/mol   ΔE = -36.4 kcal/mol
→ C#C/C=C\COC: activation energy 69.4 kcal/mol   ΔE = 3.6 kcal/mol
→ C#C.C#CCOC: activation energy 78.2 kcal/mol   ΔE = 47.0 kcal/mol